Loss of acetylene, calculated (gas phase, no zero-point energy; products apart; closed-shell steps only; ±2 kJ/mol)

reaction energy in kJ/mol
C=CO/C=C/SC | C#C.CSCC=O | 93
C=CC(C)/C(=C/C)CC | C#C.CC=C(CC)CC | 161
C=COC1=CCC(F)C1 | C#C.O=C1CCC(F)C1 | 81
C=CC(C)/N=C(/C)F | C#C.C/C=N/C(C)F | 177
C=CCC(F)C(C)(C)C | C#C.CC(F)C(C)(C)C | 155
C=CCC(=O)N=C=O | C#C.C=C(O)N=C=O | 228